[3,3] sigmatropic shift: 10 computed examples (gas phase, no zero-point energy; closed-shell steps only; from a machine-learned potential)

barrier, reaction energy in kcal/mol
C=C1CC=NOC1Cl → O=NC1CC(=CCl)C1: 64.6 ± 0.6, +29.1 ± 0.6
CC1=CCCC1OC#CO → CC1=CCCC1C(O)=C=O: 17.0 ± 0.4, -39.6 ± 0.4
C=CCO/C(O)=C/Cl → C=CCC(Cl)C(=O)O: 21.2 ± 0.6, -34.2 ± 0.6
C=NNC=C=C(C)OS → C#CC(C)(CN=N)OS: 43.5 ± 0.6, +1.8 ± 0.6
C=COC(C)C(C)=N → C/C=C(/C)NCC=O: 41.4 ± 0.6, -4.9 ± 0.6
C=C=CNN(C)C(C)=C=S → C=C(C=N)C(=S)/C(C)=N\C: 20.3 ± 0.9, -54.1 ± 0.7
C=NC(O)(F)C(=O)C#N → O=C=C=NC/N=C(/O)F: 41.0 ± 0.6, +32.5 ± 0.6
CC(=O)N(C)C=C=CO → C#CC(O)O/C(C)=N/C: 47.7 ± 0.7, +17.7 ± 0.6
C=C=C(C)OC(=C=O)COC → CC#CCC(=O)C(=O)COC: 27.9 ± 0.5, -29.6 ± 0.4
C/C(F)=C/CN(N)C=O → C=CC(C)(F)O/C=N/N: 50.7 ± 0.6, +17.6 ± 0.6